Easiest reactions found, calculated (gas phase, no zero-point energy; reactants and products apart)

reaction, reaction energy, barrier (kcal/mol)
C[C@]1(C(N)=C=C=S)CN[C@@H]1O>>CC(C=O)(CN)C(N)=C=C=S,-13 ± 1,44 ± 1
C[C@]1(C(N)=C=C=S)CN[C@@H]1O>>C[C@]1(C(=N)C=C=S)CN[C@@H]1O,0 ± 1,47 ± 1
C=CC(F)F.FC([SiH3])S>>FC(F)CCSC(F)[SiH3],-25 ± 1,55 ± 2
C=CC(F)F.FC([SiH3])S>>FC(F)CC[SiH2]C(F)S,-34 ± 1,56 ± 1
C=CC(F)F.FC([SiH3])S>>C[C@H](S[C@@H](F)[SiH3])C(F)F,-26 ± 1,65 ± 1
CON/C=C/CS>>C=O.N=CCCS,-24 ± 1,31 ± 1
CON/C=C/CS>>COC(C=N)CS,-35 ± 1,43 ± 2
CON/C=C/CS>>CO/N=C/CCS,-12 ± 1,56 ± 1
CCC#CF.N#CC1=C(N)N1>>CC/C(=C\F)C1(C#N)N=C1N,-90 ± 1,8 ± 1
CCC#CF.N#CC1=C(N)N1>>CC/C(=C\F)C1(C#N)NC1=N,-81 ± 1,28 ± 1
CCC(O)(S)C(C)=N>>CCC(O)([S-])C(C)=[NH2+],13 ± 1,18 ± 1
CCC(O)(S)C(C)=N>>CCC(=S)C(C)=N.O,12 ± 1,43 ± 1
CCC(O)(S)C(C)=N>>CCC(=O)C(C)=N.S,9 ± 1,47 ± 1
CCC(O)(S)C(C)=N>>C/C=C(\O)C(C)=N.S,12 ± 1,56 ± 1
CCC(O)(S)C(C)=N>>C.CCC1(O)SC1=N,24 ± 1,78 ± 1
CCC(O)(S)C(C)=N>>CC.CC(=N)C(=O)S,7 ± 1,89 ± 1
C/N=C/NN.C=C(N)CCC>>C=N[C@H](C[C@H](N)CCC)NN,-4 ± 1,40 ± 1
C/N=C/NN.C=C(N)CCC>>CN1C[C@H](N)CCC[C@H]1NN,-12 ± 1,82 ± 1